Substitution at oxygen, calculated reaction energy (electronic energies, gas phase; relative to separate molecules; products apart, ions in contact; closed-shell steps only; ±0.7 kcal/mol)

reaction energy in kcal/mol
C=[O+][O-].CCS(=O)(=O)Cl | C=O.CCS(=O)(=O)[Cl+][O-] | -4.4
C=[O+][O-].CC(=O)NCS(=O)(=O)Cl | C=O.CC(=O)NCS(=O)(=O)[Cl+][O-] | -6.8
C=[O+][O-].O=S(=O)(Cl)CS | C=O.O=S(=O)(CS)[Cl+][O-] | -4.4
C#[N+][O-].CP(C)CS(=O)(=O)Cl | C#N.CP(C)(=O)CS(=O)(=O)Cl | -83.8
O=[N+]([O-])CS(=O)(=O)Cl.P | O=NCS(=O)(=O)Cl.O=[PH3] | -21.5
C=[N+](C)[O-].CSCS(=O)(=O)Cl | C=NC.CS(=O)CS(=O)(=O)Cl | -12.2
C=CN(C)C.O=S(=O)(Cl)CO | C=S(=O)([O-])Cl.C[N+](C)=CCO | 14.5
CS(=O)(=O)Cl.O=[N+]([O-])O | CS(=O)(=O)[Cl+][O-].O=NO | 62.5